Calculated barriers (gas phase, no zero-point energy; relative to separate molecules; closed-shell steps only; machine-learned potential)

CC(C)=C(O)SCCl
→ CC(C)=C=O.SCCl: Ea = 213 ± 2 kJ/mol
→ CC(C)C(=O)SCCl: Ea = 241 ± 2 kJ/mol


CC#CC(C)(CCN)OC
→ C=O.CC=C=C(C)CCN: Ea = 203 ± 3 kJ/mol
→ C=CC(C)(C#CC)OC.N: Ea = 304 ± 3 kJ/mol
→ C/C=C1\NCCC1(C)OC: Ea = 329 ± 9 kJ/mol
→ COC1(C)C=C(C)NCC1: Ea = 342 ± 3 kJ/mol
→ C#CC.C=C(CCN)OC: Ea = 350 ± 3 kJ/mol


C[C@H]1ONCC[C@]1(C)[SiH3]
→ CC(C)(C=O)CCN[SiH3]: Ea = 225 ± 9 kJ/mol
→ C[C@H]1ON2CC[C@]1(C)[SiH2]2.[H][H]: Ea = 245 ± 3 kJ/mol
→ CC[C@]1(C)[SiH2]NO[C@@H]1C: Ea = 361 ± 3 kJ/mol


CC/C(OCl)=C(/NCl)C(C)=N
→ CCC(=O)/C(=N/Cl)C(C)=N.Cl: Ea = 17 ± 3 kJ/mol


CNC(C(N)=O)C(C)=S
→ C=C([S-])C(NC)C(=[NH2+])O: Ea = 171 ± 3 kJ/mol
→ CNC(C(=N)O)C(C)=S: Ea = 214 ± 3 kJ/mol
→ C=N.CC(=S)/C=C(\N)O: Ea = 291 ± 3 kJ/mol
→ CNC1=C(N)OC1(C)S: Ea = 293 ± 3 kJ/mol


C=C/C=C(/N)Cl.NC1=CON1
→ N[C@]1(Cl)C=CC[C@@H]2ON[C@@]21N: Ea = 96 ± 3 kJ/mol
→ C=C[C@H](C(=N)Cl)[C@@]1(N)CON1: Ea = 111 ± 4 kJ/mol
→ N[C@]12CC=C[C@](N)(Cl)[C@H]1ON2: Ea = 112 ± 3 kJ/mol


C=NC1(COC)C=CC1
→ C=C/C=C(\COC)N=C: Ea = 126 ± 3 kJ/mol
→ C#N.COCC1=CCC1: Ea = 203 ± 3 kJ/mol
→ COC[C@]12C=C[C@H]1N2C: Ea = 263 ± 3 kJ/mol
→ C#[N+][C-](CC=C)COC: Ea = 269 ± 3 kJ/mol
→ COC[C@]12C=C[C@H]1CN2: Ea = 280 ± 3 kJ/mol


O=C(F)C(P)OCO
→ F.O=C1OCOC1P: Ea = 155 ± 2 kJ/mol
→ O[C@]1(F)OCO[C@@H]1P: Ea = 184 ± 2 kJ/mol
→ O[C@]1(F)OCO[C@H]1P: Ea = 201 ± 2 kJ/mol
→ C=O.O=C(F)C(O)P: Ea = 214 ± 2 kJ/mol
→ O=C(F)C=P.OCO: Ea = 233 ± 2 kJ/mol
→ FP.O=C=COCO: Ea = 273 ± 2 kJ/mol
→ F.O=C=C(P)OCO: Ea = 277 ± 2 kJ/mol
→ OCO/C(P)=C(/O)F: Ea = 334 ± 2 kJ/mol